Computed reactions, easiest found (gas phase, electronic energies; products apart; closed-shell steps only)

**C=CC(N/C=C\c1ccc(Cl)cc1)OC(C)=O**
* C=C[C@H](/N=C/[C@@H]1C2=CC=C(Cl)C[C@@H]21)OC(C)=O, energy change 63.2 ± 1.2 kcal/mol, Ea = 88.5 ± 1.2 kcal/mol


**C=C1CC(=O)[C@H](C)[C@@H](Br)PN1**
* Br.C=C1CC(=O)C(C)C=PN1, energy change 14.2 ± 0.8 kcal/mol, Ea = 48.1 ± 0.8 kcal/mol  (loss of hydrogen bromide)
* C=C1CC(=O)C(C)C=[PH](Br)N1, energy change 10.4 ± 0.8 kcal/mol, Ea = 52.1 ± 2.1 kcal/mol  ([1,2] shift of a group)
* C=C(C/C(O)=C/C)N/P=C\Br, energy change 21.9 ± 0.8 kcal/mol, Ea = 59.6 ± 0.8 kcal/mol
* CC1=[NH+][P-][C@H](Br)[C@@H](C)C(=O)C1, energy change 17.2 ± 0.8 kcal/mol, Ea = 62.5 ± 2.1 kcal/mol  ([1,4] hydrogen shift)
* CC1=NP[C@H](Br)[C@@H](C)C(=O)C1, energy change -3.2 ± 0.8 kcal/mol, Ea = 67.6 ± 0.8 kcal/mol  ([1,3] hydrogen shift)
* C=C(C/C([O-])=C/C)/[NH+]=P\CBr, energy change 53.8 ± 2.1 kcal/mol, Ea = 96.7 ± 0.8 kcal/mol
* C=C=NP[C@H](Br)[C@@H](C)C(C)=O, energy change 24.6 ± 0.8 kcal/mol, Ea = 111.1 ± 0.8 kcal/mol


**C#COC(O)(CN)SS**
* C=C=O.NCC(O)=S=S, energy change -22.6 ± 0.6 kcal/mol, Ea = 17.3 ± 0.6 kcal/mol  (loss of ketene)
* C=C=O.NCC(=O)SS, energy change -28.8 ± 0.6 kcal/mol, Ea = 18.5 ± 0.6 kcal/mol  (loss of ketene)
* C=C=O.N/C=C(\O)SS, energy change -18.3 ± 0.6 kcal/mol, Ea = 32.1 ± 0.6 kcal/mol  (loss of ketene)
* C#COC(=O)CN.SS, energy change 5.0 ± 0.6 kcal/mol, Ea = 45.0 ± 0.6 kcal/mol